Easiest computed reactions found for C[Si](C)(C)CC(=O)O, by partner (electronic energies, gas phase; relative to separate molecules; products in contact; closed-shell steps only; ±0.03 eV)

| partner | products | barrier (eV) | reaction energy (eV) |
|---|---|---|---|
| phosphine | C[Si](C)(C)CC(O)OP | 2.97 | 0.11 |
| dimethylamine | CN(C)C(O)(O)C[Si](C)(C)C | 1.54 | 0.13 |
| acetic acid | CC(O)(O)O/C(O)=C\[Si](C)(C)C | 1.85 | 1.21 |
| hydrogen bromide | C[Si](C)(C)CC(O)=[OH+].[Br-] | -0.24 | -0.34 |
| cyclopentadiene | C[Si](C)(C)CC(=O)OC1CC=CC1 | 1.69 | -0.54 |
| ammonia | C[Si](C)(C)CC(N)(O)O | 1.86 | 0.30 |